Computed reactions and barriers (electronic energies, gas phase; reactants and products apart)

C(=[O:3])[OH:4].F[C:1](CCl)=[O:2]>>F[C:1](CCl)([OH:2])[O:3]C=[O:4]
broken O4-H5; formed C1-O3, O2-H5
barrier 54 ± 2 kJ/mol, reaction energy -18 ± 2 kJ/mol

O=[C:1](CCl)[F:2].O[CH:4]=[O:3]>>O=[C:1](CCl)[O:3][CH:4](O)[F:2]
broken C1-F2; formed C1-O3, F2-C4
barrier 166 ± 2 kJ/mol, reaction energy -17 ± 2 kJ/mol

O=C[OH:3].O=[C:1](CCl)[F:2]>>O=C[O:3][C:1](=O)CCl.[FH:2]
broken C1-F2, O3-H4; formed C1-O3, F2-H4
barrier 168 ± 2 kJ/mol, reaction energy 27 ± 2 kJ/mol

F[C:1](CCl)=[O:2].O[CH:4]=[O:3]>>O[C@H:4]1[O:2][C@:1](F)(CCl)[O:3]1
formed C1-O3, O2-C4
barrier 171 ± 2 kJ/mol, reaction energy 52 ± 2 kJ/mol

FC([CH2:1]Cl)=[O:2].O[CH:4]=[O:3]>>O[CH:4]([O:2]/C(F)=[CH:1]\Cl)[OH:3]
broken C1-H5; formed O2-C4, H5-O3
barrier 179 ± 3 kJ/mol, reaction energy 101 ± 2 kJ/mol

FC([CH2:1]Cl)=[O:2].O[CH:4]=[O:3]>>O[CH:4]([O:2]/C(F)=[CH:1]/Cl)[OH:3]
broken C1-H5; formed O2-C4, H5-O3
barrier 180 ± 3 kJ/mol, reaction energy 101 ± 2 kJ/mol

C[SH:3].O=[C:1](Cc1ccc(Cl)cc1)[F:2]>>C[S:3][C:1](=O)Cc1ccc(Cl)cc1.[FH:2]
broken C1-F2, S3-H4; formed C1-S3, F2-H4
barrier 133 ± 4 kJ/mol, reaction energy -24 ± 4 kJ/mol

C[SH:3].O=C(F)C[c:1]1cc[c:2](Cl)cc1>>C[S:3][C@:1]1(CC(=O)F)C=C[C@@H:2](Cl)C=C1
broken S3-H4; formed C1-S3, C2-H4
barrier 207 ± 4 kJ/mol, reaction energy 47 ± 4 kJ/mol

C[SH:3].O=C(F)C[c:1]1ccc(Cl)c[cH:2]1>>C[S:3][C:1]1(CC(=O)F)C=CC(Cl)=C[CH2:2]1
broken S3-H4; formed C1-S3, C2-H4
barrier 243 ± 4 kJ/mol, reaction energy 49 ± 4 kJ/mol

O=C(F)C[c:1]1cc[c:2](Cl)cc1.S[CH3:3]>>O=C(F)C[C@H:1]1C=C[C@:2](Cl)([CH2:3]S)C=C1
broken C3-H4; formed C1-H4, C2-C3
barrier 304 ± 4 kJ/mol, reaction energy 35 ± 4 kJ/mol

C[SH:4].O=[C:2](F)[CH2:1]c1ccc(Cl)c[cH:3]1>>C[S:4][CH:3]1C=C(Cl)C=CC1=[CH2:1].O=[CH:2]F
broken C1-C2, S4-H5; formed C2-H5, C3-S4
barrier 310 ± 9 kJ/mol, reaction energy 143 ± 4 kJ/mol

C[C:1](=O)[F:2].[BrH:3]>>C[C:1](=O)[Br:3].[FH:2]
broken C1-F2, Br3-H4; formed C1-Br3, F2-H4
barrier 110 ± 2 kJ/mol, reaction energy 9 ± 2 kJ/mol

C[C:1](F)=[O:2].[BrH:3]>>C[C:1](F)([OH:2])[Br:3]
broken Br3-H4; formed C1-Br3, O2-H4
barrier 125 ± 2 kJ/mol, reaction energy -1 ± 2 kJ/mol

F[C:2]([CH3:1])=[O:3].[BrH:4]>>F[C:2][OH:3].[CH3:1][Br:4]
broken C1-C2, Br4-H5; formed C1-Br4, O3-H5
barrier 421 ± 2 kJ/mol, reaction energy 236 ± 2 kJ/mol

C=C(C)C[C:1](F)=[O:2].CC[OH:3]>>C=C(C)C[C:1](F)([OH:2])[O:3]CC
broken O3-H4; formed C1-O3, O2-H4
barrier 146 ± 3 kJ/mol, reaction energy -40 ± 3 kJ/mol

CC[OH:3].C[C:1](CC(=O)F)=[CH2:2]>>CC[O:3][C:1](C)(CC(=O)F)[CH3:2]
broken O3-H4; formed C1-O3, C2-H4
barrier 210 ± 3 kJ/mol, reaction energy -76 ± 3 kJ/mol

CC[OH:3].C[C:1](CC(=O)F)=[CH2:2]>>CC[O:3][CH2:2][CH:1](C)CC(=O)F
broken O3-H4; formed C1-H4, C2-O3
barrier 247 ± 3 kJ/mol, reaction energy -65 ± 3 kJ/mol

C[C:1](CC(=O)F)=[CH2:2].C[CH2:3][OH:4]>>C[C:1](CC(=O)F)([CH2:2][CH2:3]C)[OH:4]
broken C3-O4; formed C1-O4, C2-C3
barrier 347 ± 3 kJ/mol, reaction energy -119 ± 3 kJ/mol

C=C(C)[CH2:1][C:2](=O)F.C[CH2:3]O>>C=C(C)[CH3:1].C[CH:3](O)[C:2](=O)F
broken C1-C2, C3-H4; formed C1-H4, C2-C3
barrier 381 ± 3 kJ/mol, reaction energy -11 ± 3 kJ/mol